Computed reactions and their energies (gas phase, no zero-point energy; reactants and products apart; closed-shell steps only; machine-learned potential, ±0.6 kcal/mol)

product, reaction energy (kcal/mol)

C=C=NC1CC1.COCC#CN
COCC(=C=N)/C(C)=N\C1CC1	-46
COCC(=C=N)C/C=N\C1CC1	-41
C=C=N[C@H]1C[C@H]1/C(=[C-]\[NH3+])COC	17


O=C(O)Cc1ccc(F)cc1.c1cc[nH]c1
O=C(O)CC1=C[C@H]2C(F)=C[C@@H]1[C@@H]1NC=C[C@@H]12	22


C=CC(Cl)SC.FC1OC1=S
CS/C(Cl)=C/C[C@]1(S)O[C@H]1F	-27


Br.NC(=O)CC(=O)O
NC(O)(Br)CC(=O)O	1
NC(=O)CC(=O)Br.O	10


CC1(C)SCC=C1O
CC1(C)SCCC1=O	-11
C=C(C)/C(O)=C\CS	20
C.Cc1sccc1O	4
CC1CSCC=C1O	1
CC(C)SCC=C=O	15


C=P.CSCC(=O)O
CPOC(=O)CSC	-34
CSCC(=O)OCP	-14
CSCC(=O)CPO	-26
CS/C=C(\O)OCP	10


CS/C=C/CO
C=CC(O)SC	-1
CSCC1CO1	12
C=CSC.C=O	20
CSCCC=O	-9
CS[C@H]1C[C@@H]1O	8
C=CCO.C=S	30
C=C=CSC.O	23


CC#CCC(=O)O.O=CO
C/C(=C\CC(=O)O)OC=O	-25
C/C=C(\CC(=O)O)OC=O	-25
C=C=C(CC(=O)O)C(O)O	-3


CC(=O)O.[SiH4]
CC(O)O[SiH3]	-24
CC(=O)O[SiH3].[H][H]	-15
CC=O.O[SiH3]	-12


C=CCCBr.CC1C(O)=C1O
C[C@H]1C(=O)[C@]1(O)[C@H](C)CCBr	-50
C[C@H]1C(=O)[C@]1(O)CCCCBr	-48
CC1=C(O)[C@]1(O)[C@@H](C)CCBr	-40
C[C@H](CCBr)[C@]1(O)C(=O)[C@H]1C	-51
C[C@H]1C(O)=C1O[C@@H](C)CCBr	-20


CC#C[C@H]1C=CN[C@H](Cl)O1
CC#CC1C=CN=CO1.Cl	11
CC#C/C=C\C=N.O=CCl	12
C#CC.ClC1N=CC=CO1	17
CC#CC(O)/C=C\N=C\Cl	13
C=C=C1[C@@H]2O[C@@H](Cl)NC[C@H]12	28


C1C[C@H]2C[C@H]2P1.O=C1SC2ON12
C1CP(O[C@H]2S[C@@H]3ON32)[C@@H]2C[C@H]12	-23